Computed activation energies (electronic energies, gas phase; relative to separate molecules; from a machine-learned potential, ±3 kJ/mol)

CC(C)(C)SC(C)(N)F

| product | barrier (kJ/mol) | kind |
|---|---|---|
| CC(=N)SC(C)(C)C.F | 153 | loss of hydrogen fluoride |
| CC(=N)F.CC(C)(C)S | 214 |  |
| C=C(C)C.CC(N)(F)S | 277 |  |

C=C(C)C(O)=S.CC1N=C1Br

| product | barrier (kJ/mol) | kind |
|---|---|---|
| C=C(C)C(=O)S[C@@]1(Br)N[C@@H]1C | 28 | addition |
| C=C(C)C(=O)S.CC1N=C1Br | 102 | hydrogen shift, carried by another molecule |
| Br.C=C(C)C(=S)OC1=NC1C | 201 |  |